Loss of formaldehyde, calculated barrier (gas phase, electronic energies; closed-shell steps only; machine-learned potential)

barrier in kcal/mol
CC(CS)C(N)=C=CCO>>C#C[C@@H](N)[C@@H](C)CS.C=O  48.6 ± 0.7
CC(CO)NC(C)(C)C>>C=O.CCNC(C)(C)C  93.7 ± 0.6
C=CC(CC)(CC)CO>>C=CC(CC)CC.C=O  92.0 ± 0.4
CCCC1=CC(OC)C1>>C=O.CCCC1C=CC1  52.8 ± 0.4
CCC1CN=C(CO)O1>>C=O.[C-]#[N+]CC(O)CC  62.2 ± 0.6
CCC(=S)OCOC>>C=O.CCC(=S)OC  87.1 ± 0.6
CC[SiH](OC)C(C)=S>>C=O.CC[SiH2]C(C)=S  76.4 ± 0.6
CCC([SiH3])(Br)CCO>>C=O.CCC(C)([SiH3])Br  89.2 ± 2.1
NC(O)/C=C/CCO>>C=CCC(N)O.C=O  47.3 ± 0.6
CON=C=C=NC1C=N1>>C=O.N#C/C=N/C1C=N1  15.5 ± 0.6